Calculated reaction energies (electronic energies, gas phase; relative to separate molecules; closed-shell steps only; from a machine-learned potential, ±0.6 kcal/mol)

reaction, reaction energy (kcal/mol)
C=C(C)C1CS1.NO>>CC(C)(ON)C1CS1  -19.1
C=C(C)C1CS1.NO>>C[C@@H](CNO)[C@@H]1CS1  -19.7